Isomers by computed energy, kcal/mol (electronic energies, gas phase; best shapes found; machine-learned potential, ±0.4 kcal/mol)

| isomer | energy |
|---|---|
| C=C=CC(=C=O)CC=O | 0.0 |
| C=C=CC(=C=O)OC=C | 25.8 |
| C=C=C/C=C1/O[C@H]2O[C@@H]12 | 42.8 |
| C#CC=C=COC1CO1 | 52.5 |
| C=C=CC#COC1CO1 | 60.0 |